Calculated start, saddle point and product (gas phase, no zero-point energy; machine-learned potential, ±0.4 kcal/mol)

C[C@@H]1C2=N[C@@]21C → [C-]#[N+]/C(C)=C\C

Reactant (Å):
C -0.462 -1.772 -0.630
C 0.252 -0.453 -0.451
C 1.188 -0.566 0.876
N 0.322 -0.126 1.741
C -0.146 0.502 0.549
C -0.003 1.977 0.396
H 0.240 -2.543 -0.940
H -0.934 -2.082 0.298
H -1.224 -1.672 -1.401
H 0.679 -0.054 -1.370
H -0.601 2.337 -0.439
H -0.312 2.477 1.310
H 1.047 2.227 0.211

Transition state (Å), 0.4 kcal/mol above it:
C -0.442 -1.822 -0.647
C 0.151 -0.439 -0.552
C 1.195 -0.559 0.879
N 0.289 -0.122 1.685
C -0.142 0.487 0.464
C -0.010 1.964 0.311
H 0.316 -2.543 -0.947
H -0.863 -2.131 0.304
H -1.227 -1.821 -1.404
H 0.506 -0.033 -1.498
H -0.630 2.326 -0.506
H -0.299 2.457 1.235
H 1.032 2.222 0.105

Product (Å), at -51.5 kcal/mol:
C -0.575 -1.737 -0.841
C -0.440 -0.255 -0.738
C 1.281 -0.827 2.202
N 0.775 -0.291 1.289
C 0.183 0.408 0.241
C 0.318 1.894 0.336
H -0.118 -2.098 -1.763
H -0.104 -2.241 -0.001
H -1.627 -2.023 -0.871
H -0.880 0.348 -1.520
H -0.193 2.370 -0.496
H -0.110 2.256 1.271
H 1.368 2.184 0.319

Bond lengths, start to saddle to product (Å; atoms in order): C2-C3 1.63, 1.78, 3.45; C3-C5 1.74, 1.75, 2.56


CO[C@@H]1C[C@H]2CCC[C@@H]1C2 → C1=C[C@@H]2CCC[C@H]1C2.CO (loss of methanol)

Reactant (Å):
C 1.692 -0.675 0.696
C 2.020 0.700 1.279
C 0.787 1.607 1.344
C -0.137 1.402 0.126
C 0.694 0.874 -1.049
C 0.876 -0.584 -0.617
C -0.571 -0.981 -0.349
C -1.162 0.264 0.352
O -1.193 -1.231 -1.601
C -2.454 -1.840 -1.466
H 1.129 -1.254 1.434
H 2.618 -1.224 0.523
H 2.779 1.172 0.653
H 2.466 0.592 2.267
H 1.113 2.647 1.390
H 0.224 1.416 2.260
H -0.646 2.336 -0.105
H 0.128 0.909 -1.979
H 1.628 1.415 -1.195
H 1.303 -1.217 -1.393
H -0.644 -1.886 0.266
H -1.340 0.091 1.414
H -2.121 0.509 -0.104
H -3.152 -1.216 -0.899
H -2.372 -2.809 -0.964
H -2.850 -1.988 -2.467

Transition state (Å), 68.3 kcal/mol above it:
C 1.785 -0.641 0.742
C 2.050 0.749 1.332
C 0.818 1.664 1.372
C -0.077 1.479 0.125
C 0.751 0.859 -1.012
C 0.874 -0.589 -0.515
C -0.518 -0.850 -0.018
C -1.120 0.387 0.345
O -1.553 -1.012 -1.602
C -2.586 -1.964 -1.483
H 1.328 -1.287 1.497
H 2.737 -1.105 0.481
H 2.818 1.233 0.725
H 2.479 0.649 2.330
H 1.158 2.698 1.447
H 0.223 1.463 2.265
H -0.528 2.427 -0.162
H 0.199 0.884 -1.951
H 1.717 1.338 -1.162
H 1.199 -1.297 -1.274
H -0.787 -1.814 0.395
H -1.814 0.439 1.174
H -1.737 -0.014 -0.871
H -3.089 -1.887 -0.511
H -2.182 -2.972 -1.590
H -3.328 -1.808 -2.266

Product (Å), at +15.7 kcal/mol:
C 2.048 -0.723 0.966
C 2.238 0.702 1.517
C 0.974 1.582 1.537
C 0.074 1.328 0.303
C 0.900 0.653 -0.805
C 1.047 -0.758 -0.215
C -0.345 -0.967 0.346
C -0.896 0.214 0.640
O -2.297 -0.398 -2.334
C -3.231 -1.443 -2.140
H 1.696 -1.392 1.753
H 3.021 -1.098 0.648
H 2.980 1.203 0.892
H 2.673 0.658 2.515
H 1.285 2.627 1.570
H 0.395 1.400 2.444
H -0.419 2.244 -0.019
H 0.333 0.618 -1.735
H 1.851 1.146 -0.999
H 1.332 -1.510 -0.948
H -0.761 -1.938 0.577
H -1.837 0.372 1.149
H -1.775 -0.329 -1.529
H -3.887 -1.251 -1.289
H -2.740 -2.407 -1.992
H -3.840 -1.503 -3.038

Bond lengths, start to saddle to product (Å; atoms in order): C7-O9 1.42, 1.90, 3.36; C8-H23 1.09, 1.42, 2.40; O9-H23 2.48, 1.25, 0.96


N#[N+]CCF → C[CH+]F.N#N (loss of nitrogen)

Reactant (Å):
C -0.398 0.070 0.527
N -0.995 -0.840 -0.477
N -1.386 -1.525 -1.239
C 0.898 0.606 -0.059
F 1.685 -0.467 -0.359
H -0.241 -0.570 1.394
H -1.156 0.828 0.712
H 1.368 1.222 0.706
H 0.724 1.194 -0.958

Transition state (Å), 14.7 kcal/mol above it:
C -0.139 0.217 0.628
N -1.429 -1.079 -0.689
N -2.025 -1.725 -1.345
C 1.012 0.581 -0.094
F 1.968 -0.326 -0.219
H -0.093 -0.615 1.320
H -0.938 0.942 0.718
H 1.195 1.244 0.853
H 0.945 1.281 -0.924

Product (Å), at -7.7 kcal/mol:
C 0.022 0.414 1.109
N -0.867 -0.876 -1.649
N -1.549 -1.434 -2.303
C 0.813 0.354 -0.083
F 1.698 -0.518 -0.213
H 0.017 -0.519 1.665
H -0.964 0.822 0.901
H 0.546 1.187 1.706
H 0.783 1.088 -0.885

Changing bonds at start, saddle and product (Å; atoms numbered as listed): C1-N2 1.48, 2.25, 3.17; C4-H8 1.09, 1.17, 1.99; C1-H8 2.12, 1.70, 1.11